Computed activation energies (gas phase, no zero-point energy; relative to separate molecules; closed-shell steps only)

[SiH3][P:3]1/C(=[O+]/[BH-]2COC=[CH:1]C2)[CH2:2]1 → [SiH3]/[P:3]=C1/O[BH-]2C[O+]=C[CH:1](C2)[CH2:2]1 ([1,6] shift of a group): broken C2–P3; formed C1–C2; Ea = 15.0 ± 0.8 kcal/mol

C1=[CH:1]C[BH-](/[O+]=C2\CP2[SiH3:2])CO1 → C1=[O+]C[BH-](OC2=P(=[SiH2:2])C2)C[CH2:1]1 ([1,7] hydrogen shift): broken Si2–H3; formed C1–H3; Ea = 35.3 ± 0.8 kcal/mol

[SiH3][P:3]1/[C:1](=[O+]/[BH-]2CC=COC2)[CH2:2]1 → [SiH3]/[P:3]=[CH:2]\[CH:1]=[O+]\[BH-]1CC=COC1 (rearrangement): broken C1–P3, C2–H4; formed C1–H4; Ea = 63.2 ± 0.8 kcal/mol

C1=[CH:1][O:2]C[BH-](/[O+]=C2\CP2[SiH3:3])C1 → C1=[CH:1]\[SiH2:3]P2C/C2=[O+]\[BH-](C[OH:2])C/1 (rearrangement): broken C1–O2, Si3–H4; formed C1–Si3, O2–H4; Ea = 69.1 ± 0.8 kcal/mol

---

C=C1C[O:1][CH:2]1[CH2:3]Cl → C=C(C[OH:1])/[CH:2]=[CH:3]/Cl (rearrangement): broken O1–C2, C3–H4; formed O1–H4; Ea = 64.9 ± 0.5 kcal/mol

C=C1CO[CH:1]1[CH2:2][Cl:3] → C=C1CO[C:1]1=[CH2:2].[ClH:3] (loss of hydrogen chloride): broken C1–H4, C2–Cl3; formed Cl3–H4; Ea = 65.1 ± 0.5 kcal/mol

C=C1C[O:1][CH:2]1[CH2:3]Cl → C=C(C[OH:1])/[CH:2]=[CH:3]\Cl (rearrangement): broken O1–C2, C3–H4; formed O1–H4; Ea = 66.4 ± 0.5 kcal/mol

C=[C:1]1CO[CH:2]1[CH2:3][Cl:4] → C=[C:1]1CO[CH:2]([Cl:4])[CH2:3]1 (rearrangement): broken C1–C2, C3–Cl4; formed C1–C3, C2–Cl4; Ea = 68.0 ± 0.5 kcal/mol

C1OC([CH2:3][Cl:4])[C:2]1=[CH2:1] → C1O[C@H]2[C@:2]1([CH2:1][Cl:4])[CH2:3]2 (rearrangement): broken C3–Cl4; formed C1–Cl4, C2–C3; Ea = 73.6 ± 0.6 kcal/mol

C=[C:1]1[CH2:2][O:3][CH:4]1CCl → C=[C:1]=[CH2:2].ClC[CH:4]=[O:3] (retro-[2+2] cycloaddition): broken C1–C4, C2–O3; Ea = 80.3 ± 0.5 kcal/mol

---

CC(=C/[OH:1])/C=C1/[CH2:2][O:3]1 → C/C(C=[O:1])=C/C(=[CH2:2])[OH:3] (rearrangement): broken O1–H4, C2–O3; formed O3–H4; Ea = 22.5 ± 2.1 kcal/mol

CC(=C/[OH:1])/C=[C:2]1/CO1 → C/C(C=[O:1])=C/[CH:2]1CO1 ([1,5] hydrogen shift): broken O1–H3; formed C2–H3; Ea = 33.4 ± 0.3 kcal/mol

C[C:1](=C/[OH:2])/[CH:3]=[C:4]1/CO1 → C[C@@:1]1(C=[O:2])[CH2:3][C@@:4]12CO2 (rearrangement): broken O2–H5; formed C1–C4, C3–H5; Ea = 55.1 ± 0.3 kcal/mol

CC(/C=[C:2]1/CO1)=[CH:1]/O → CC1=C[C@:2]2(CO2)[C@@H:1]1O (ring closure (ring of 4)): formed C1–C2; Ea = 59.0 ± 0.4 kcal/mol

---

C/C(=N/[CH2:2][OH:3])[NH2:1] → CC(N=[CH2:2])=[NH:1].[OH2:3] (loss of water): broken N1–H4, C2–O3; formed O3–H4; Ea = 31.6 ± 0.4 kcal/mol

C/C(N)=[N:1]/[CH2:2][OH:3] → CC(N)=[NH:1].[CH2:2]=[O:3] (loss of formaldehyde): broken N1–C2, O3–H4; formed N1–H4; Ea = 44.4 ± 0.4 kcal/mol

N/C([CH3:1])=[N:2]\CO → NC(=[CH2:1])[NH:2]CO ([1,3] hydrogen shift): broken C1–H3; formed N2–H3; Ea = 62.3 ± 0.4 kcal/mol

C/C(N)=N/[CH2:1][OH:2] → C/C(N)=N/[CH:1]=[O:2].[H:3][H:4] (loss of hydrogen): broken C1–H3, O2–H4; formed H3–H4; Ea = 83.7 ± 0.4 kcal/mol

---

CC[Si@@H](C#N)[C@H](C)/[CH:1]=[CH:2]/[SH:3] → CC[Si@@H](C#N)[C@H](C)[C@H:1]1[CH2:2][S:3]1 (rearrangement): broken S3–H4; formed C1–S3, C2–H4; Ea = 52.0 ± 2.1 kcal/mol

CC[Si@@H:1](C#N)[C@H](C)/[CH:2]=[CH:3]/S → CC[Si@:1]1(C#N)[C@H](C)[C@H:2]1[CH2:3]S (rearrangement): broken Si1–H4; formed Si1–C2, C3–H4; Ea = 54.1 ± 0.7 kcal/mol

CC[Si@@H](C#[N:1])[C@H](C)/C=C/[SH:2] → CC[Si@@H](C#[NH+:1])[C@H](C)/C=C/[S-:2] ([1,7] hydrogen shift): broken S2–H3; formed N1–H3; Ea = 57.8 ± 0.7 kcal/mol

CC[Si@@H](C#N)[C@H](C)/[CH:1]=C/[SH:2] → CC[Si@@H](C#N)[C@H](C)[CH2:1]C=[S:2] ([1,3] hydrogen shift): broken S2–H3; formed C1–H3; Ea = 58.3 ± 0.7 kcal/mol

CC[Si@@H](C#N)[C@H](C)/[CH:1]=[CH:2]/[SH:3] → CC[Si@@H](C#N)[C@H](C)[C:1]#[CH:2].[SH2:3] (loss of hydrogen sulfide): broken C1–H4, C2–S3; formed S3–H4; Ea = 86.5 ± 0.7 kcal/mol

---

C=CC[PH:3]NO.CS[C:1](CO)=[S:2] → C=CC[P:3](NO)[S:2][CH:1](CO)SC (addition): broken P3–H4; formed C1–H4, S2–P3; Ea = 36.0 ± 0.9 kcal/mol

---

CNC/C(=C(/C)C=O)[C:3]#[C:2][CH3:1] → CNC/C(=C(/C)C=O)[C:3]1=[CH:2][CH2:1]1 (rearrangement): broken C1–H4; formed C1–C3, C2–H4; Ea = 77.6 ± 0.8 kcal/mol

---

FC(=C=S)[C@@:1]12CC[C@@H:2]([CH2:3]1)[O:4]2 → FC(=C=S)[C:1](CC[CH:2]=[O:4])=[CH2:3] (rearrangement): broken C1–O4, C2–C3; Ea = 37.8 ± 2.1 kcal/mol

FC(=C=S)[C@@:1]12CC[C@@H:2]([CH2:3]1)[O:4]2 → FC(=C=S)[C:1](CC[CH:2]=[CH2:3])=[O:4] (rearrangement): broken C1–C3, C2–O4; Ea = 50.2 ± 0.7 kcal/mol

FC(=C=S)[C@@]12C[CH2:1][C@@H:2](C1)[O:3]2 → FC(=C=S)C1([OH:3])C[CH:1]=[CH:2]C1 (rearrangement): broken C1–H4, C2–O3; formed O3–H4; Ea = 68.8 ± 0.7 kcal/mol